Calculated reaction energies (gas phase, no zero-point energy; relative to separate molecules; products apart, ions in contact; closed-shell steps only; machine-learned potential)

COCC[N:1]([F:2])[C:3]#CN → COCC/[N:1]=[C:3](/[C]N)[F:2] ([1,2] shift of a group): broken N1-F2; formed F2-C3; energy change -45.2 ± 0.6 kcal/mol

COCC[N:1](C#C[NH2:3])[F:2] → COCC[N:1]=C=C=[NH:3].[FH:2] (loss of hydrogen fluoride): broken N1-F2, N3-H4; formed F2-H4; energy change -31.1 ± 0.7 kcal/mol

CO[CH2:1][CH2:2][N:3](F)C#[C:4]N → CO[CH:1]=[CH2:2].N[CH:4]=C=[N:3]F (fragmentation): broken C1-H5, C2-N3; formed C4-H5; energy change 1.4 ± 0.6 kcal/mol

COCC[N:1](C#[C:3][NH2:4])[F:2] → COCC[N+:1]#C[CH:3]=[NH:4].[F-:2] (loss of fluoride): broken N1-F2, N4-H5; formed C3-H5; energy change -8.4 ± 0.6 kcal/mol

CC([O:3][S+:2](C)[CH2:1]C(=O)O)=[O:4] → C/[S+:2]=[CH:1]\C(=O)O.CC(=[O:3])[OH:4] (loss of acetic acid): broken C1-H5, S2-O3; formed H5-O4; energy change 4.9 ± 0.7 kcal/mol

CC(=O)[O:5][S+:4](C)[CH2:1][C:2](=O)[OH:3] → CC(=O)[OH:5].C[S+:4]=[CH2:1].O=[C:2]=[O:3] (fragmentation): broken C1-C2, O3-H6, S4-O5; formed O5-H6; energy change -9.8 ± 0.7 kcal/mol

C[S+](C[C:1](O)=[O:2])OC([CH3:3])=[O:4] → C[S+]1C[C:1](O)([OH:2])[O:4]C(=[CH2:3])O1 (rearrangement): broken C3-H5; formed C1-O4, O2-H5; energy change 37.3 ± 0.7 kcal/mol

C=CC(C)[C:4]#[CH:3].CN(S)C([NH2:1])=[S:2] → C=CC(C)[C:4]([S:2]C(N(C)S)=[NH:1])=[CH2:3] (addition): broken N1-H5; formed S2-C4, H5-C3; energy change -19.6 ± 0.8 kcal/mol

C=CC(C)[C:4]#[CH:3].CN(S)C([NH2:1])=[S:2] → C=CC(C)/[CH:4]=[CH:3]/[S:2]C(N(C)S)=[NH:1] (addition): broken N1-H5; formed S2-C3, H5-C4; energy change -20.5 ± 0.8 kcal/mol

CC([C:3]#[CH:2])[CH:4]=[CH2:5].NC(=S)N(S)[CH3:1] → C[C@H]1[C@:3]2([CH2:2][CH2:1]N(S)C(N)=S)[C@H:4]1[CH2:5]2 (two become one): broken C1-H6; formed C1-C2, H6-C2, C3-C4, C3-C5; energy change -16.5 ± 0.8 kcal/mol

O=[C:4]=C1C(C[N:2]=[CH2:1])[NH:3]1 → O=[C:4]1C2=[N:3]C2C[NH:2][CH2:1]1 (rearrangement): broken N3-H5; formed C1-C4, N2-H5; energy change -17.6 ± 0.6 kcal/mol

O=[C:4]=C1N[CH:3]1[CH2:2]N=[CH2:1] → O=[C:4](C1=[CH:3]N1)[CH2:1]N=[CH2:2] ([3,3] sigmatropic shift): broken C2-C3; formed C1-C4; energy change 20.7 ± 0.6 kcal/mol

O=C=[C:5]1[CH:3]([CH2:2]N=[CH2:1])[NH:4]1 → O=C=[C:5]([CH2:1]N=[CH2:2])[CH:3]=[NH:4] (rearrangement): broken C2-C3, N4-C5; formed C1-C5; energy change -36.3 ± 0.6 kcal/mol

C=NCC1[NH:1][C:2]1=[C:3]=O → C=NC[C@@H]1[N:1]2[C@H:2]1[C:3]2=O (rearrangement): broken N1-H4; formed N1-C3, C2-H4; energy change -5.4 ± 0.6 kcal/mol

O=C=C1[CH:3]([CH2:2]N=[CH2:1])[NH:4]1 → N([CH3:1])=[CH2:2].O=C=C1[CH:3]=[N:4]1 (fragmentation): broken C2-C3, N4-H5; formed C1-H5; energy change 36.6 ± 0.6 kcal/mol

C[CH:1](O)[OH:2].N=NC(CS)[OH:3] → C[C@H:1](O)[O:3][C@@H](CS)N=N.[OH2:2] (exchange): broken C1-O2, O3-H4; formed C1-O3, O2-H4; energy change 1.0 ± 0.7 kcal/mol

COC[C@@H](C)C[C@H:1](C)[CH2:2][OH:3] → COCC(C)C[CH2:1]C.[CH2:2]=[O:3] (loss of formaldehyde): broken C1-C2, O3-H4; formed C1-H4; energy change 19.3 ± 0.4 kcal/mol